[R]C(C=C)OC(C)=N ([3,3] sigmatropic shift): calculated barriers against R (gas phase, electronic energies; lowest routes found; from a machine-learned potential, ±0.7 kcal/mol)

R = silyl: C=CC([SiH3])OC(C)=N → CC(=O)NC/C=C/[SiH3]

barrier, kcal/mol
C=CC(OC(C)=N)N(C)C → CC(=O)NC/C=C/N(C)C: 27
C=CC(N)OC(C)=N → CC(=O)NC/C=C/N: 32
C=CC(OC)OC(C)=N → CO/C=C/CNC(C)=O: 34
C=CC(OC(C)=N)c1cccs1 → CC(=O)NC/C=C/c1cccs1: 34
C=CC(OC(C)=N)[Si](C)(C)C → CC(=O)NC/C=C/[Si](C)(C)C: 36
C=CC(OC(C)=N)SC → CS/C=C/CNC(C)=O: 36
C=CC([SiH3])OC(C)=N → CC(=O)NC/C=C/[SiH3]: 37
C=CC(OC(C)=N)c1ccco1 → CC(=O)NC/C=C/c1ccco1: 37
C=CC(OC(C)=N)c1ccccc1 → CC(=O)NC/C=C/c1ccccc1: 37
C=CC(OC(C)=N)C(C)(C)C → CC(=O)NC/C=C/C(C)(C)C: 37
C=CC(OC(C)=N)C1CCC1 → CC(=O)NC/C=C/C1CCC1: 37
C=CC(C)OC(C)=N → C/C=C/CNC(C)=O: 38
C=CC(OC(C)=N)c1ccncc1 → CC(=O)NC/C=C/c1ccncc1: 38
C=CCC(C=C)OC(C)=N → C=CC/C=C/CNC(C)=O: 38
C=CC(CC#N)OC(C)=N → CC(=O)NC/C=C/CC#N: 38
C=CC(OC(C)=N)c1ccc(C#N)cc1 → CC(=O)NC/C=C/c1ccc(C#N)cc1: 38
C=CC(OC(C)=N)C1CC1 → CC(=O)NC/C=C/C1CC1: 38
C=CC(CN)OC(C)=N → CC(=O)NC/C=C/CN: 38
C=CC(CF)OC(C)=N → CC(=O)NC/C=C/CF: 39
C#CC(C=C)OC(C)=N → C#C/C=C/CNC(C)=O: 39
C=CC(OC(C)=N)C(C)C → CC(=O)NC/C=C/C(C)C: 39
C=CC(COC)OC(C)=N → COC/C=C/CNC(C)=O: 39
C=CC(CC(C)=O)OC(C)=N → CC(=O)C/C=C/CNC(C)=O: 39
C=CC(OC(C)=N)C(F)F → CC(=O)NC/C=C/C(F)F: 39
C=CC(OC(C)=N)C(F)(F)F → CC(=O)NC/C=C/C(F)(F)F: 39
C=CC(CCl)OC(C)=N → CC(=O)NC/C=C/CCl: 39
C=CCOC(C)=N → C=CCNC(C)=O: 39
C=CC(OC(C)=N)OC(F)(F)F → CC(=O)NC/C=C/OC(F)(F)F: 40
C=CC(OC(C)=N)C(=O)OC → COC(=O)/C=C/CNC(C)=O: 40
C=CC(CC)OC(C)=N → CC/C=C/CNC(C)=O: 41
C=CC(CO)OC(C)=N → CC(=O)NC/C=C/CO: 41
C=CC(OC(C)=N)C(N)=O → CC(=O)NC/C=C/C(N)=O: 41
C=CC(OC(C)=N)B(O)O → CC(=O)NC/C=C/B(O)O: 41
C=CC(S)OC(C)=N → CC(=O)NC/C=C/S: 41
C=CC(OC(C)=N)P(C)C → CC(=O)NC/C=C/P(C)C: 42
C=CC(O)OC(C)=N → CC(=O)NC/C=C/O: 44
C=CC(Cl)OC(C)=N → CC(=O)NC/C=C/Cl: 44